Loss of methanethiol: 8 computed examples (electronic energies, gas phase; products apart; closed-shell steps only; machine-learned potential, ±2 kJ/mol)

barrier, reaction energy in kJ/mol
CSN(O)C(C)Cl>>CC(Cl)N=O.CS  224  +88
C#CCC(F)(Br)SC>>C#C/C=C(\F)Br.CS  319  +103
CCC(C)(COC)SC>>C/C=C(/C)COC.CS  294  +97
COC(S)(Cl)OC>>COC(=O)Cl.CS  291  -53
C=C(F)C(O)CS>>C=C(F)C=O.CS  392  +71
CCC(C)(COC)SC>>C=C(CC)COC.CS  293  +100
C#C/C(CN)=N/OCS>>C#C/C(=C\N)N=O.CS  286  +56
CSC(N)/C(C)=C/Cl>>C/C(C=N)=C\Cl.CS  203  +71